Loss of fluoromethane, calculated (gas phase, no zero-point energy; relative to the pair in contact; closed-shell steps only; machine-learned potential, ±0.6 kcal/mol)

barrier in kcal/mol
C=[O+]C.O/C=C\CF → C=CC=[OH+].C=O.CF: 17.8
C=[O+]C.O/C=C\C(F)(F)F → C=O.CF.[OH+]=CC=C(F)F: 31.1
C=[O+]C.O/C=C/C(F)F → C=O.CF.[OH+]=C/C=C\F: 56.8
C=[O+]C.O/C=C/C(F)F → C=O.CF.[OH+]=C/C=C/F: 56.2